Lowest calculated barriers found (gas phase, electronic energies; reactants and products apart; ±0.6 kcal/mol)

reaction, barrier, reaction energy (kcal/mol)
C#CPN1NC1C>>C=C=P.CC1N=N1,31.5,+15.5
C#CPN1NC1C>>C#C/P=N/C(C)N,40.6,-31.6
C#CPN1NC1C>>C#C/P=N\C(C)N,42.0,-33.6
C#CPN1NC1C>>C=C=P.CC1=NN1,53.2,+29.8
COC(S)C#N.ClP1CN1>>COC(S)C(=N)N1CP1Cl,51.9,-14.5
C=C/C(C)=C(\Cl)C(C)Cl>>C=CC(=C)/C(Cl)=C\C.Cl,51.3,+18.7
C=C/C(C)=C(\Cl)C(C)Cl>>CC1=CC[C@]1(Cl)[C@H](C)Cl,52.0,+3.4
C=C/C(C)=C(\Cl)C(C)Cl>>C/C=C(C)/C(Cl)=C(/C)Cl,92.2,+0.6
C=C/C(C)=C(\Cl)C(C)Cl>>C/C=C(C)/C(Cl)=C(\C)Cl,93.2,+0.4